Easiest reactions found, calculated (gas phase, electronic energies; reactants and products apart; closed-shell steps only; machine-learned potential)

Reactions of CNNC(=S)C(C)Cl

| product | barrier (kcal/mol) | reaction energy (kcal/mol) |
|---|---|---|
| C=N.CC(Cl)C(=N)S | 49.1 ± 0.6 | 10.9 ± 0.6 |
| CNSC(=N)C(C)Cl | 72.2 ± 2.1 | -3.8 ± 0.6 |
| CN[NH2+]/C([S-])=C(/C)Cl | 81.5 ± 0.6 | 29.8 ± 0.6 |

Reactions of CCC1(CC)CCC1=O

| product | barrier (kcal/mol) | reaction energy (kcal/mol) |
|---|---|---|
| C/C=C(/CC)CCC=O | 73.6 ± 0.4 | 3.6 ± 0.4 |
| CCC1(CC)CC1C=O | 77.6 ± 0.4 | 6.4 ± 0.4 |
| CCC1(CC)CC=C1O | 81.1 ± 0.4 | 15.0 ± 0.4 |

Reactions of CC1(C)CSN1N

| product | barrier (kcal/mol) | reaction energy (kcal/mol) |
|---|---|---|
| CC(C)(C[S-])N=[NH2+] | 30.1 ± 2.1 | 10.9 ± 0.5 |
| CC(C)(CS)N=N | 31.0 ± 2.1 | -12.0 ± 0.5 |

Reactions of C=CN1C=CCS1

| product | barrier (kcal/mol) | reaction energy (kcal/mol) |
|---|---|---|
| C=C/N=C/C1CS1 | 45.0 ± 2.1 | -3.1 ± 0.5 |
| C1=CN=CCSC1 | 49.9 ± 2.1 | -10.7 ± 0.5 |
| C=C/N=C/C=C\S | 51.4 ± 2.1 | -5.4 ± 0.5 |
| C[C@@H]1[C@@H]2C=CSN12 | 52.8 ± 0.5 | 3.1 ± 0.5 |
| C=C/N=C/CC=S | 55.5 ± 0.5 | 1.2 ± 0.5 |

Reactions of C#CC/C(F)=C(\Cl)C(C)CS

| product | barrier (kcal/mol) | reaction energy (kcal/mol) |
|---|---|---|
| C=C1CC1(F)/C(Cl)=C(\C)CS | 56.4 ± 0.8 | 4.7 ± 0.8 |

Reactions of CNC(Cl)=C=C(CF)SCO

| product | barrier (kcal/mol) | reaction energy (kcal/mol) |
|---|---|---|
| C=O.CN/C(Cl)=C/C(=S)CF | 26.0 ± 0.8 | -0.4 ± 0.8 |
| CN=C=C=C(CF)SCO.Cl | 34.1 ± 0.8 | 18.6 ± 0.8 |
| CNC#C/C(=C/F)SCO.Cl | 34.9 ± 0.8 | 19.5 ± 0.8 |
| CNC(Cl)C#CCF.OC=S | 43.6 ± 0.8 | 11.9 ± 0.8 |
| C=O.CNC(Cl)=C=C(S)CF | 54.2 ± 0.8 | 19.9 ± 0.8 |

Reactions of CCC1=C(C(=O)OC)S1

| product | barrier (kcal/mol) | reaction energy (kcal/mol) |
|---|---|---|
| CCC(=S)C1COC1=O | 38.7 ± 0.7 | -30.2 ± 0.7 |
| CCC1=C(C(=O)[O-])[S+]1C | 71.3 ± 0.6 | 13.8 ± 0.7 |

Reactions of C=CC(C)(CC)CBr

| product | barrier (kcal/mol) | reaction energy (kcal/mol) |
|---|---|---|
| C/C=C(\C)CBr.C=C | 58.4 ± 0.6 | 23.2 ± 0.6 |
| C[C@@H]1CC[C@@]1(C)CBr | 72.3 ± 2.1 | 0.2 ± 0.6 |
| C=CC(=C)CC.CBr | 106.3 ± 0.6 | 20.9 ± 0.6 |

Reactions of CC1(C)N=CCC1F

| product | barrier (kcal/mol) | reaction energy (kcal/mol) |
|---|---|---|
| CC1(C)C=CC=N1.F | 57.6 ± 0.6 | 10.1 ± 0.6 |
| C=C(C)C(F)CC=N | 72.9 ± 0.6 | 17.9 ± 0.6 |
| C.CC1=NC=CC1F | 78.3 ± 0.6 | 24.8 ± 0.6 |
| CC1(C)N[C]CC1F | 80.8 ± 0.6 | 33.6 ± 0.6 |
| CC1(C)[C@@H]2C[C@@H](F)N21 | 93.0 ± 0.6 | 37.2 ± 0.6 |
| CC(C)=N/C=C\CF | 97.7 ± 0.6 | 19.3 ± 0.6 |

Reactions of CC(C)=C=C=S.O=C=C(N=O)N1C=NO1

| product | barrier (kcal/mol) | reaction energy (kcal/mol) |
|---|---|---|
| CC1(C)ON2C(=O)C2(N2C=NO2)C1=C=S | 22.6 ± 2.3 | -27.0 ± 1.1 |

Reactions of ONC1=NOCC1

| product | barrier (kcal/mol) | reaction energy (kcal/mol) |
|---|---|---|
| O/N=C1\CCON1 | 55.1 ± 0.5 | -0.6 ± 0.5 |
| ONC1=CC[OH+][N-]1 | 71.7 ± 0.5 | 58.9 ± 0.5 |
| C/C=C(\N=O)NO | 83.7 ± 0.5 | 20.5 ± 2.1 |

Reactions of C[C@@H]1C(=O)NN2[C@H]1[C@H]2O

| product | barrier (kcal/mol) | reaction energy (kcal/mol) |
|---|---|---|
| C[C@@H]1C(=O)NN[C@H]1C=O | 46.4 ± 0.6 | -13.3 ± 0.6 |
| CC1CN(C=O)NC1=O | 59.8 ± 0.7 | -25.6 ± 0.6 |
| C[C@H](C(=N)O)[C@H]1N=C1O | 74.5 ± 0.6 | 3.4 ± 0.6 |
| CC1=C(O)NN2[C@H](O)[C@@H]12 | 79.8 ± 0.6 | 21.2 ± 0.6 |
| CC(C=O)/C=C/O.N#N | 85.1 ± 0.7 | -34.1 ± 0.6 |